O=C=Cc1ccncc1 with 14 partners: lowest calculated barriers found (gas phase, no zero-point energy; reactants and products apart; from a machine-learned potential)

| partner | products | barrier (kJ/mol) | reaction energy (kJ/mol) |
|---|---|---|---|
| hydroxylamine | [O-]/C(=C/c1ccncc1)[NH2+]O | -1 ± 3 | -14 ± 3 |
| vinyl alcohol | O=CC/C(O)=C/c1ccncc1 | 37 ± 4 | -114 ± 4 |
| N,N-dimethylvinylamine | C[N+](C)=CC/C([O-])=C\c1ccncc1 | 39 ± 4 | 12 ± 4 |
| hydrogen bromide | O=C(Br)Cc1ccncc1 | 74 ± 3 | -106 ± 3 |
| silane | O=CC([SiH3])c1ccncc1 | 109 ± 3 | -112 ± 3 |
| 1,3-butadiene | C=C[C@H]1CC(=O)C=C2C=CN=C[C@H]21 | 111 ± 4 | -80 ± 4 |
| methyl vinyl ether | CO[C@H]1CC(=O)C=C2C=CN=C[C@@H]21 | 118 ± 4 | -87 ± 4 |
| aniline | N[C@]12C=CC=C[C@H]1C(=O)C=C1C=CN=C[C@@H]12 | 130 ± 5 | 57 ± 5 |
| methanol | COC(=O)Cc1ccncc1 | 143 ± 3 | -157 ± 3 |
| hydrogen cyanide | O=C1C=C2C=CN=CC2C=N1 | 146 ± 3 | -18 ± 3 |
| cyclopentadiene | O=C=C[C@]12C=CN=C[C@H]1[C@H]1C=C[C@@H]2C1 | 147 ± 4 | 35 ± 4 |
| pyrrole | O/C(=C\c1ccncc1)C1C=CN=C1 | 169 ± 4 | -4 ± 4 |
| phenol | O=C1[C@H]2C=C[C@H](C(O)=C2)[C@@H]1c1ccncc1 | 174 ± 5 | -5 ± 5 |
| ethanol | C=CO.O=CCc1ccncc1 | 221 ± 9 | 7 ± 4 |